Computed barriers for different R in [R]C1=CC1 with chloride (gas phase, no zero-point energy; relative to the pair in contact; lowest routes found; from a machine-learned potential)

R = carboxymethyl: O=C(O)CC1=CC1.[Cl-] → [CH2-]/C(=C/Cl)CC(=O)O

barrier, reaction energy (kcal/mol)
acetyl: 27.0 ± 0.5, 5.6 ± 0.5
trifluoromethoxy: 27.5 ± 0.6, -0.7 ± 0.7
methylsulfonyl: 29.9 ± 0.6, 4.4 ± 0.6
oxiranyl: 31.8 ± 0.5, 8.4 ± 0.5
4-cyanophenyl: 32.9 ± 0.9, 8.2 ± 0.8
fluoromethyl: 32.9 ± 0.4, 9.0 ± 0.4
tert-butyl: 33.3 ± 0.6, 15.8 ± 0.6
2-furyl: 33.5 ± 0.6, 10.0 ± 0.7
4-fluorophenyl: 34.0 ± 0.8, 9.9 ± 0.8
hydroxy: 34.1 ± 0.3, 17.0 ± 0.3
isopropyl: 35.0 ± 0.6, 13.8 ± 0.5
carboxymethyl: 35.6 ± 0.6, 10.2 ± 0.6
amino: 36.1 ± 0.3, 17.3 ± 0.4
H: 36.8 ± 0.3, 9.9 ± 0.3
cyclopropyl: 37.5 ± 0.5, 17.0 ± 0.5
propynyl: 38.5 ± 0.5, 11.4 ± 0.5
mercapto: 39.4 ± 0.3, 15.3 ± 0.4